Calculated reactions (gas phase, electronic energies; from a machine-learned potential, ±0.9 kcal/mol)

reaction, barrier (kcal/mol)
CC(C)(C)C1C=CC(CCCl)=[O+]1 >> CC(C)(C)C1C=[O+]C(CCCl)=C1  31.9